Substituent effects on [R]C#N with 2-methoxybutadiene ([4+2] cycloaddition), calculated (gas phase, electronic energies; relative to separate molecules; lowest routes found; ±0.7 kcal/mol)

R = carboxy: C=CC(=C)OC.N#CC(=O)O → COC1=CCC(C(=O)O)=NC1

| R | barrier (kcal/mol) | reaction energy (kcal/mol) |
|---|---|---|
| carboxy | 25.6 | -32.2 |
| 2-oxopropyl | 32.0 | -24.9 |
| chloro | 28.6 | -36.7 |
| H | 31.4 | -23.9 |
| trimethylsilyl | 36.2 | -9.0 |
| hydroxy | 27.4 | -44.4 |
| amino | 31.1 | -33.4 |